Calculated barriers (electronic energies, gas phase; relative to separate molecules)

{"reactant": "CN1CC=C1N.NO/C=N\\S", "reactions_kj_mol": [{"product": "CN1CCC1=N.NO/C=[NH+]\\[S-]", "barrier": 23, "error": 3}, {"product": "CN1C[C@H](S/N=C\\ON)[C@H]1N", "barrier": 243, "error": 3, "type": "addition"}]}
{"reactant": "CC=C=C(Cl)PC", "reactions_kj_mol": [{"product": "C/C=C/C(Cl)=P/C", "barrier": 185, "error": 2, "type": "[1,3] hydrogen shift"}, {"product": "CC=C=C=PC.Cl", "barrier": 212, "error": 9, "type": "loss of hydrogen chloride"}, {"product": "C=P.CCC#CCl", "barrier": 215, "error": 2}, {"product": "C=CC#CPC.Cl", "barrier": 218, "error": 2, "type": "loss of hydrogen chloride"}]}
{"reactant": "O/C=C(\\Br)N1CC1", "reactions_kj_mol": [{"product": "OC1CCN=C1Br", "barrier": 166, "error": 9, "type": "[1,3] shift of a group"}, {"product": "OC=C=NCCBr", "barrier": 174, "error": 9}, {"product": "C=C/N=C(/Br)CO", "barrier": 188, "error": 2}, {"product": "C/C=N/C(Br)=C/O", "barrier": 209, "error": 9}, {"product": "Br.O=C=CN1CC1", "barrier": 264, "error": 2, "type": "loss of hydrogen bromide"}, {"product": "CC/N=C(\\Br)C=O", "barrier": 310, "error": 9}]}
{"reactant": "CC1=C(C)[C@]2(C)C[C@H]12", "reactions_kj_mol": [{"product": "CC1=CCC(C)=C1C", "barrier": 123, "error": 9, "type": "ring opening"}, {"product": "C=C1C(C)=CC1(C)C", "barrier": 275, "error": 8}, {"product": "CC1=CC=C(C)C1C", "barrier": 306, "error": 2}]}